Isomers by computed energy, kcal/mol (gas phase, no zero-point energy; best shapes found)

isomer,energy
COCC/C=C/C(C)=O,0.0
COCCC/C=C\C=O,7.1 ± 0.4
COCC/C=C/CC=O,8.8 ± 0.4
COCC/C=C/C1CO1,29.8 ± 0.4
COCCC=C=CCO,31.0 ± 0.4

isomer,energy
C=C1OCNCC1=C=CF,0.0
CC1=C(C#CF)CNCO1,5.0 ± 0.7
C=NCC(C#CF)C(C)=O,12.5 ± 0.7
C=C1OC[NH2+]CC1=C=[C-]F,66.3 ± 0.7

isomer,energy
CCNC(=O)CCC(C)Br,0.0
CC/N=C(/C)OCC(C)Br,26.5 ± 0.7
C=C(NCC)OCC(C)Br,32.8 ± 0.7

isomer,energy
CC(=C=C(F)S)N=S,0.0
CC1(C#CF)SN1S,18.9 ± 2.1
CC(S)(C#CF)N=S,19.9 ± 2.1
CC([S-])(C#CF)[NH+]=S,26.7 ± 2.1

isomer,energy
O=C(/C=C/CCl)OO,0.0
OO/C(O)=C\C=C/Cl,23.3 ± 0.6
OO/C(O)=C/C=C/Cl,23.6 ± 0.6
OOC1=CC(CCl)O1,43.9 ± 0.6

isomer,energy
CC(=O)C1N=CCCN1,0.0
C=N[C@H]1N=CC[C@]1(C)O,10.0 ± 0.6
CC(=O)/C=N/CCC=N,12.2 ± 0.6
C=CNC(N=C)C(C)=O,16.9 ± 0.6
C=NC(/N=C/C)C(C)=O,17.2 ± 0.6
C=CNC1NCOC1=C,22.8 ± 0.6
C=NC(/[NH+]=C\C)=C(\C)[O-],28.2 ± 0.6
C=NC1NCCOC1=C,29.3 ± 0.6
C=N/C=C(\C)OCC=N,31.8 ± 0.6

isomer,energy
C/C=C(\C)OCN[SiH2]F,0.0
C/C(F)=C(\C)[SiH2]NCO,38.7 ± 0.7
C[C@H](F)[C@]1(C)OCN[SiH2]1,38.8 ± 0.7
C=C([SiH2]NCO)C(C)F,42.4 ± 0.7
C=N[SiH2][C@@](C)(O)[C@H](C)F,48.8 ± 0.7
C[C@H](F)[C@H](C)OCN=[SiH2],75.7 ± 0.7

isomer,energy
C=CC(=C)OB(O)O,0.0
O=C1CCOB(O)C1,6.3 ± 0.6
CC1OB(O)CC1=O,6.8 ± 0.6
C=CC(=O)CB(O)O,13.5 ± 0.6
C=C/C(O)=C/B(O)O,14.4 ± 0.6
C=C/C(O)=C\B(O)O,22.3 ± 0.6
C=C=C(O)CB(O)O,41.9 ± 0.6

isomer,energy
B1OCOCS1,0.0
COBSC=O,1.3 ± 0.4
COCOB=S,3.4 ± 0.4
[BH2-]1OC=[O+]CS1,27.3 ± 0.4
BOCOC=S,33.8 ± 0.4

isomer,energy
O/N=C1/C=NCCC1,0.0
O/N=C1\C=NCCC1,2.7 ± 0.6
C1=NCCCC12NO2,20.2 ± 0.6
ONC1=C=NCCC1,54.7 ± 0.6